Calculated reactions, lowest barriers found (gas phase, no zero-point energy; closed-shell steps only; ±0.8 kcal/mol)

Reactions of CC1CCC=C1C#CC(N)=O

| product | reaction energy (kcal/mol) | barrier (kcal/mol) |
|---|---|---|
| C=CCCC=C=C=CC(N)=O | 26.6 | 57.0 |